Loss of methanethiol, calculated barrier (gas phase, electronic energies; closed-shell steps only; machine-learned potential)

barrier in kcal/mol
C=CCC(N)(O)SC>>C=CCC(N)=O.CS  29 ± 1
CSC/N=C(\C)S>>C=NC(=C)S.CS  49 ± 1
CSC1(/C=N/O)CCC1>>CS.O=NC=C1CCC1  72 ± 2
COC(CO)CSC>>C=C(CO)OC.CS  73 ± 1